Partners for C#CC/C=C/CCl: lowest computed barriers found (gas phase, electronic energies; relative to the pair in contact; products in contact; machine-learned potential, ±0.7 kcal/mol)

barrier and reaction energy in kcal/mol
methaniminium → C#C/C=C\C(C[NH3+])CCl   18   -28
cyanomethanide → C#CC/C=C/CCC#N.[Cl-]   11   -53
acetaldehyde enolate → C#C/C=C/C=C.C=CO.[Cl-]   8   -13
azide ion → C#CC/C=C/CN=[N+]=[N-].[Cl-]   15   -9
cyanide → C#C/C=C/C=C.C#N.[Cl-]   13   -26
hydronium → C#CCC([OH2+])CCCl   13   -19
methoxide → C#C/C=C/C=C.CO.[Cl-]   2   -36
methoxymethyl cation → C[OH+]CC=C=C/C=C/CCl   3   -22